Calculated relative energies of isomers, eV (gas phase, electronic energies; best shapes found; ±0.02 eV)

C=C[SiH2]CCC < CCC[SiH]1CC1 < CC[Si@@H]1C[C@H]1C < CC/C=[SiH]/CC < CC/C=[SiH]\CC
0.00, 0.34, 0.35, 0.79, 0.81

CCOC(=N)C(F)CCl < CCOC(CCl)C(=N)F < C[C@@H]1[NH2+][C-](F)[C@H](CCl)O1
0.00, 0.19, 2.14

C=CC(N)(CS)ON < NCCC1(ON)CS1 < NC/C=C(\CS)ON
0.00, 0.04, 0.18

O=C(F)C1NSSS1 < O=C(F)C(=S)NSS < O=C(F)/C=N/SSS < O=C(F)/C=N/S[SH]=S < O=C(F)/C=N\S[SH]=S
0.00, 0.24, 0.42, 1.65, 1.70